Lowest calculated barriers found (gas phase, electronic energies; reactants and products apart; closed-shell steps only; from a machine-learned potential)

product, barrier, reaction energy (kcal/mol)

**CC#CN(CS)SC**
C=S.CC=C=NSC	29.7 ± 0.6	10.1 ± 0.6
C=S.CC=C=NCS	34.6 ± 0.6	7.8 ± 0.6
C=S.CC#CNSC	43.0 ± 0.6	23.8 ± 0.6
CC#C[NH+](C[S-])SC	43.2 ± 0.6	37.8 ± 0.6  ([1,3] hydrogen shift)


**CC1C(N)=C1P.CO[SiH](C)S**
CO[Si@H](C)S[C@]1(P)[C@@H](N)[C@H]1C	45.3 ± 2.2	-34.2 ± 0.8  (addition)
C[C@H]1[C@@H](N)[C@]1(P)CO[Si@H](C)S	58.9 ± 2.1	-39.2 ± 0.8  (addition)


**CC(C)(O)BCF**
CC(=[OH+])C[BH2-]CF	27.7 ± 0.5	13.9 ± 0.5
CB(F)C(C)(C)O	31.7 ± 0.5	-61.2 ± 0.5
B=CF.CC(C)O	55.1 ± 0.5	55.6 ± 0.5
CC1(O)BC1.CF	55.2 ± 0.5	44.4 ± 0.5  (loss of fluoromethane)
C=BC(C)(C)O.F	77.9 ± 0.5	25.3 ± 0.5  (loss of hydrogen fluoride)


**C/C(=C1\N[C@H]1O)[C@@H]1OC1=N**
C/C(=C/C(N)=O)C(=N)C=O	13.0 ± 0.7	-68.2 ± 0.7
C=C(C)C(=N)C=O.N=C=O	39.1 ± 0.7	-51.3 ± 0.7  (loss of isocyanic acid)
C=C(/C(N)=C\O)C1OC1=N	48.3 ± 0.8	-16.3 ± 0.7


**C=C(C)C1C[SiH2]N1C**
C=N[SiH2]CC=C(C)C	47.2 ± 0.6	-4.8 ± 0.6
C=CC(=C)C.CN=[SiH2]	55.0 ± 2.1	46.0 ± 0.6  (retro-[2+2] cycloaddition)
CC1=CC[SiH2]N(C)C1	57.0 ± 2.1	-16.8 ± 0.6  ([1,3] shift of a group)
C/N=[SiH]/CC=C(C)C	59.1 ± 0.6	13.9 ± 0.6
C=NC(C[SiH3])C(=C)C	69.2 ± 0.6	17.9 ± 0.6


**C[Si@H](P)[C@@H](Cl)P(C)OCN**
C=N.C[Si@H](P)[C@@H](Cl)P(C)O	42.3 ± 0.7	15.7 ± 0.7
C.CP(OCN)C(Cl)[SiH]=P	67.9 ± 0.7	32.7 ± 0.7  (loss of methane)
CP(CCl)OCN.C[SiH]=P	68.4 ± 0.7	33.2 ± 0.7


**CS[C@]1(C)OCSS[C@]1(S)Br**
Br.CSC1(C)OCSSC1=S	31.1 ± 0.8	10.9 ± 0.8  (loss of hydrogen bromide)
CSC(C)(OCSS)C(=S)Br	44.3 ± 0.8	13.6 ± 0.8
C=C(SC)C(S)(Br)SSCO	59.8 ± 0.8	8.1 ± 0.8
CSC(C)OCSSC(=S)Br	77.1 ± 0.8	7.4 ± 0.8


**FC/N=C1/C=CC[SiH2]1**
C=NC1=[SiH]CC=C1.F	57.3 ± 0.6	36.1 ± 0.6  (loss of hydrogen fluoride)
FCNC1=CC=C[SiH2]1	91.9 ± 0.6	3.1 ± 0.6  ([1,5] hydrogen shift)